Computed reactions and their energies (electronic energies, gas phase; products apart; closed-shell steps only; machine-learned potential, ±0.5 kcal/mol)

reactant: C=CCO/C(C)=C(/C)O
product: C=CCC(C)(O)C(C)=O
reaction energy: -22.9 kcal/mol

reactant: C=CCO/C(C)=C(/C)O
product: CC(=O)C1(C)CCCO1
reaction energy: -29.8 kcal/mol

* * *

reactant: OC1(C(F)=S)CN1
product: C=[NH+]/C(O)=C(/F)[S-]
reaction energy: -0.7 kcal/mol

reactant: OC1(C(F)=S)CN1
product: O=C1NCC1(F)S
reaction energy: -22.9 kcal/mol

reactant: OC1(C(F)=S)CN1
product: NCC(=O)C(F)=S
reaction energy: -16.2 kcal/mol

reactant: OC1(C(F)=S)CN1
product: N=C/C(O)=C(/F)S
reaction energy: -9.5 kcal/mol

reactant: OC1(C(F)=S)CN1
product: FC(=S)C1=NC1.O
reaction energy: 25.7 kcal/mol

* * *

reactant: C[C@H]1[C@@H](C)OC=C(N)[C@H]1F
product: C=C[C@H](C)[C@H](F)[C@@H](N)C=O
reaction energy: 10.5 kcal/mol

reactant: C[C@H]1[C@@H](C)OC=C(N)[C@H]1F
product: C[C@H]1[C@@H](C)OCC(=N)[C@H]1F
reaction energy: -1.0 kcal/mol

reactant: C[C@H]1[C@@H](C)OC=C(N)[C@H]1F
product: C[C@H]1O[C@H]2C[C@@H]1[C@H](F)[C@H]2N
reaction energy: -6.1 kcal/mol